Calculated reactions, lowest barriers found (gas phase, electronic energies; products in contact; from a machine-learned potential, ±0.4 kcal/mol)

reactant: CC1=CC(=O)C=CC1([O-])O
product: CC1=CC([O-])=CC(O)C1=O
reaction energy: 1.5 kcal/mol
barrier: 15.1 kcal/mol

reactant: CC1=CC(=O)C=CC1([O-])O
product: CC1(O)C=C([O-])C=CC1=O
reaction energy: 1.0 kcal/mol
barrier: 15.9 kcal/mol

reactant: CC1=CC(=O)C=CC1([O-])O
product: CC1=CC([O-])(O)C=CC1=O
reaction energy: 2.5 kcal/mol
barrier: 25.2 kcal/mol

reactant: CC1=CC(=O)C=CC1([O-])O
product: C=C1C=C([O-])C=CC1=O.O
reaction energy: -5.5 kcal/mol
barrier: 28.1 kcal/mol

reactant: CC1=CC(=O)C=CC1([O-])O
product: CC1=CC(=O)C=C=C1[O-].O
reaction energy: 20.2 kcal/mol
barrier: 30.4 kcal/mol